Isomers by computed energy, kJ/mol (gas phase, electronic energies; best shapes found; from a machine-learned potential, ±2 kJ/mol)

CCC(=O)NCCC(=O)O  0
CC/C(O)=N\CCC(=O)O  60
C/C=C(\O)NCCC(=O)O  112

CC(=O)NCC(=O)O  0
CC1(O)NCC(=O)O1  55
C/C(O)=N/CC(=O)O  58
C/C(O)=N\CC(=O)O  59
CC1=NCC(O)(O)O1  79
CC(=O)NC=C(O)O  82
C=C(O)NCC(=O)O  105
C=C1NCC(O)(O)O1  141
CC(=O)N1CC1(O)O  187

CNC(=O)CN=[N+]=[N-]  0
CNC(=O)/C=N/N=N  48
C=N/N=N\C(=O)NC  82
CN=[N+]=NCC(=N)[O-]  246
C=C(NC)ON=[N+]=[N-]  288

O=C1NC(=O)C(CCO)N1  0
NC(=O)C1CCOC(=O)N1  7
NC(=O)C(CCO)N=C=O  68
O=C1N=C(O)C(CCO)N1  70
O=C1N=C(O)NC1CCO  75
O=C1N[C@@H]2CCO[C@@]2(O)N1  110
NC(CCO)C(=O)N=C=O  111